Easiest calculated reactions found for CP(C)C1CO1, by partner (electronic energies, gas phase; relative to the pair in contact; products in contact; closed-shell steps only)

barrier and reaction energy in eV
chloride → CP(C)C([O-])CCl   0.77 ± 0.02   0.42 ± 0.02
cyanomethanide → CP(C)C([O-])CCC#N   0.51 ± 0.03   -1.92 ± 0.03
bromide → CP(C)C(Br)C[O-]   2.67 ± 0.09   0.80 ± 0.02
acetaldehyde enolate → C=COCC([O-])P(C)C   0.60 ± 0.03   -0.39 ± 0.03
hydroxide → CP(C)[C-]1CO1.O   0.37 ± 0.02   0.29 ± 0.02